Computed reactant, transition state and product (gas phase, electronic energies; ±0.6 kcal/mol)

C=C=NC(F)(Br)SC → C=C(Br)/N=C(\F)SC ([1,3] shift of a group)

Start (Å)
C 2.53 1.79 0.18
C 1.39 1.16 0.03
N 0.34 0.57 -0.22
C -0.44 0.01 0.84
F 0.17 0.10 2.05
Br -2.09 1.06 0.94
S -0.74 -1.74 0.58
C -1.52 -1.68 -1.03
H 3.45 1.24 0.19
H 2.53 2.86 0.31
H -2.47 -1.14 -0.97
H -1.71 -2.71 -1.31
H -0.86 -1.21 -1.76

Saddle point (Å), 30 kcal/mol above the start
C 1.64 2.33 0.16
C 1.06 1.16 0.12
N 0.87 -0.08 -0.09
C 0.25 -0.77 0.87
F 0.71 -0.72 2.10
Br -1.46 1.39 0.91
S -0.75 -2.10 0.57
C -1.29 -1.68 -1.08
H 2.70 2.34 0.37
H 1.08 3.24 0.05
H -1.82 -0.72 -1.02
H -1.97 -2.48 -1.38
H -0.45 -1.61 -1.76

Product (Å), -17 kcal/mol from the start
C 1.29 2.35 0.00
C 0.23 1.67 0.42
N -0.01 0.33 0.08
C -0.17 -0.56 0.95
F -0.09 -0.34 2.27
Br -1.13 2.53 1.43
S -0.50 -2.23 0.64
C -0.61 -2.17 -1.15
H 2.03 1.85 -0.60
H 1.43 3.38 0.27
H -1.42 -1.52 -1.45
H -0.79 -3.19 -1.47
H 0.33 -1.80 -1.57

Bond lengths, start to saddle to product (Å; atoms in order): C4–Br6 1.96, 2.75, 3.27; C2–Br6 3.60, 2.65, 1.90


C[C@@H](Cl)[C@@](C)(N)[C@H](N)F → C[C@@H](Cl)[C@@](C)(N)C=N.F (loss of hydrogen fluoride)

Start (Å)
C -1.18 1.68 -0.77
C -0.30 0.51 -1.16
Cl 0.94 1.15 -2.32
C 0.42 -0.27 -0.04
C 1.23 -1.41 -0.65
N 1.23 0.66 0.75
C -0.61 -0.89 0.92
N -1.30 0.05 1.71
F 0.11 -1.80 1.75
H -1.53 2.18 -1.67
H -0.62 2.39 -0.16
H -2.04 1.33 -0.20
H -0.87 -0.21 -1.75
H 1.96 -1.02 -1.35
H 1.75 -1.96 0.13
H 0.58 -2.11 -1.19
H 1.83 1.19 0.13
H 1.84 0.12 1.36
H -1.32 -1.53 0.37
H -1.84 -0.40 2.42
H -0.64 0.71 2.11

Saddle point (Å), 40 kcal/mol above the start
C -1.18 1.73 -0.93
C -0.26 0.58 -1.29
Cl 1.01 1.17 -2.41
C 0.40 -0.12 -0.09
C 1.21 -1.35 -0.52
N 1.17 0.84 0.69
C -0.71 -0.66 0.77
N -0.93 -0.19 1.94
F -0.76 -2.58 1.96
H -1.58 2.18 -1.84
H -0.64 2.49 -0.38
H -2.01 1.37 -0.32
H -0.81 -0.18 -1.86
H 2.07 -1.02 -1.10
H 1.53 -1.90 0.36
H 0.60 -2.02 -1.12
H 1.64 1.48 0.07
H 1.90 0.35 1.20
H -1.33 -1.47 0.43
H -1.37 -0.89 2.54
H -0.32 0.54 2.28

Product (Å), 2 kcal/mol from the start
C -1.14 1.66 -0.87
C -0.19 0.57 -1.32
Cl 1.00 1.28 -2.48
C 0.56 -0.15 -0.18
C 1.44 -1.27 -0.72
N 1.29 0.83 0.61
C -0.50 -0.78 0.70
N -0.80 -0.41 1.87
F -2.67 -1.70 3.20
H -1.62 2.11 -1.74
H -0.60 2.44 -0.33
H -1.90 1.25 -0.22
H -0.72 -0.19 -1.90
H 2.22 -0.87 -1.36
H 1.90 -1.81 0.10
H 0.85 -1.99 -1.31
H 1.79 1.46 -0.01
H 1.99 0.37 1.18
H -1.03 -1.64 0.28
H -1.99 -1.20 2.77
H -0.24 0.41 2.13

Changing bonds at start, saddle and product (Å; atoms numbered as listed): C7–F9 1.42, 2.26, 3.43; N8–H20 1.01, 1.03, 1.68; F9–H20 2.50, 1.89, 0.95